Calculated reactions (electronic energies, gas phase; products apart; closed-shell steps only; from a machine-learned potential)

F[CH2:4][C@H:2]1C[C@H:1]1C=[CH2:3]>>F/[CH:4]=[CH:2]\C/[CH:1]=C\[CH3:3]
broken C1–C2, C4–H5; formed C3–H5
barrier 38.3 ± 0.5 kcal/mol, reaction energy -6.0 ± 0.5 kcal/mol

C=[CH:3][C@H:2]1C[C@H:1]1CF>>C=[C:3]=[CH:2]C[CH2:1]CF
broken C1–C2, C3–H4; formed C1–H4
barrier 64.5 ± 2.1 kcal/mol, reaction energy +4.8 ± 0.5 kcal/mol

C=C[C@@H:1]1C[C@@H:2]1[CH2:3]F>>C=C[CH2:1]C/[CH:2]=[CH:3]/F
broken C1–C2, C3–H4; formed C1–H4
barrier 69.8 ± 2.1 kcal/mol, reaction energy -4.7 ± 0.5 kcal/mol

C=C[C@H]1C[C@H:1]1[CH2:2][F:3]>>C=CC1C[C:1]1=[CH2:2].[FH:3]
broken C1–H4, C2–F3; formed F3–H4
barrier 73.1 ± 0.5 kcal/mol, reaction energy +22.3 ± 0.5 kcal/mol

F[CH2:3][C@@H]1C[C@@H]1[CH:1]=[CH2:2]>>F[C@H:3]1[C@@H]2C[C@@H]2[C@H:1]1[CH3:2]
broken C3–H4; formed C1–C3, C2–H4
barrier 99.6 ± 0.8 kcal/mol, reaction energy +3.2 ± 0.5 kcal/mol

---

OB(O)/C=[CH:3]/[C@H:2]1[C@@H](Br)[CH2:1]1>>OB(O)C=[C:3]=[CH:2]C(Br)[CH3:1]
broken C1–C2, C3–H4; formed C1–H4
barrier 58.2 ± 2.1 kcal/mol, reaction energy -2.6 ± 0.7 kcal/mol

OB(O)/C=[CH:3]/[C@@H:2]1C[C@@H:1]1Br>>OB(O)C=[C:3]=[CH:2]C[CH2:1]Br
broken C1–C2, C3–H4; formed C1–H4
barrier 59.4 ± 2.1 kcal/mol, reaction energy -0.1 ± 0.7 kcal/mol

OB(/[CH:2]=[CH:1]/[C@@H]1C[C@@H]1Br)[OH:3]>>OB1[C@@H:2]([CH2:1][C@@H]2C[C@@H]2Br)[O:3]1
broken O3–H4; formed C1–H4, C2–O3
barrier 78.0 ± 0.6 kcal/mol, reaction energy +32.2 ± 0.6 kcal/mol

OB(O)/C=C/[C@@H]1[CH2:1][C@@H:2]1[Br:3]>>OB(O)/C=C/C1[CH:1]=[CH:2]1.[BrH:3]
broken C1–H4, C2–Br3; formed Br3–H4
barrier 78.9 ± 0.6 kcal/mol, reaction energy +43.1 ± 0.7 kcal/mol